Calculated reactions, lowest barriers found (electronic energies, gas phase; products apart; from a machine-learned potential, ±0.02 eV)

# CC1=CN2CON1C2

| product | barrier (eV) | reaction energy (eV) | kind |
|---|---|---|---|
| C=O.CC1=NCN=C1 | 0.44 | -1.66 | retro-[4+2] cycloaddition |